Calculated barriers for different R in [R]C#N with acetic acid (addition) (gas phase, electronic energies; relative to separate molecules; lowest routes found; from a machine-learned potential, ±2 kJ/mol)

R = dimethylamino: CC(=O)O.CN(C)C#N → C=C(O)OC(=N)N(C)C

barrier, kJ/mol
CC(=O)O.N#CF → C=C(O)OC(=N)F: 150
CC(=O)O.N#CN → C=C(O)OC(=N)N: 166
CC(=O)O.CN(C)C#N → C=C(O)OC(=N)N(C)C: 173
CC(=O)O.N#CC(F)F → C=C(O)OC(=N)C(F)F: 181
CC(=O)O.N#CCCl → C=C(O)OC(=N)CCl: 185
CC(=O)O.N#CCN → C=C(O)OC(=N)CN: 185
CC(=O)O.N#CC1CCC1 → C=C(O)OC(=N)C1CCC1: 189